Hydrogen transfer between molecules: 6 computed examples (gas phase, no zero-point energy; relative to the pair in contact; products in contact; machine-learned potential, ±0.7 kcal/mol)

barrier, reaction energy in kcal/mol
FC1CO1.[OH-] | FC1[CH-]O1.O | 5 | 3
C[O-].c1cc(C2CO2)ccn1 | C1=CC(=C2CO2)C=C[N-]1.CO | 7 | 5
N#Cc1ccc(C2CO2)cc1.[OH-] | N#Cc1ccc([C-]2CO2)cc1.O | 7 | 1
C1CC1C1CO1.[OH-] | C1C[C-]1C1CO1.O | 9 | 9
C[O-].Fc1ccc(C2CO2)cc1 | CO.Fc1ccc([C-]2CO2)cc1 | 10 | 9
CC(=O)C1CO1.O=[N+]=O | CC(=O)C1=[O+]C1.O=[NH+][O-] | 25 | 2